Calculated barriers for different R in [R]c1ccccc1 with hydroxyborane (addition) (electronic energies, gas phase; relative to separate molecules; lowest routes found; from a machine-learned potential, ±0.7 kcal/mol)

R = trifluoromethoxy: BO.FC(F)(F)Oc1ccccc1 → OBC1C=CCC(OC(F)(F)F)=C1

barrier relative to R = H, reaction energy (kcal/mol)
R = trifluoromethyl, -0.9, -0.4
R = ethyl, -0.7, +0.9
R = H, 0.0, +1.6
R = chloro, +1.0, -0.2
R = trifluoromethoxy, +1.7, 0.0
(R = H: 46.4 kcal/mol)